Calculated reaction path (electronic energies, gas phase; machine-learned potential, ±0.03 eV)

C[C@@H](N)O[C@H]1C=CCO1 → C1=COCC1.CC(N)=O

Reactant (Å):
C -2.389 0.061 -1.028
C -0.932 -0.258 -0.791
N -0.485 -1.252 -1.748
O -0.189 0.932 -1.008
C 0.944 1.095 -0.201
C 0.639 1.324 1.252
C 1.178 0.362 1.991
C 1.919 -0.588 1.106
O 1.779 -0.056 -0.208
H -2.994 -0.842 -0.948
H -2.503 0.473 -2.028
H -2.741 0.785 -0.297
H -0.784 -0.567 0.251
H 0.479 -1.493 -1.562
H -1.047 -2.090 -1.670
H 1.479 1.923 -0.667
H 0.038 2.153 1.590
H 1.108 0.246 3.061
H 1.506 -1.601 1.146
H 2.982 -0.644 1.350

Transition state (Å), 2.02 eV above it:
C -2.347 0.001 -0.467
C -0.861 -0.119 -0.763
N -0.543 -1.324 -1.492
O -0.287 0.961 -1.200
C 1.399 1.290 -0.270
C 0.819 1.441 0.987
C 0.641 0.129 1.426
C 1.726 -0.680 0.767
O 2.059 0.114 -0.392
H -2.737 -0.919 -0.032
H -2.876 0.199 -1.398
H -2.515 0.825 0.222
H -0.401 -0.248 0.452
H 0.417 -1.293 -1.806
H -0.706 -2.165 -0.957
H 1.696 2.048 -0.972
H 0.253 2.304 1.288
H 0.224 -0.161 2.380
H 1.412 -1.665 0.426
H 2.615 -0.776 1.394

Product (Å), at -0.72 eV:
C -2.453 0.094 -3.197
C -1.404 0.235 -2.120
N -0.874 -0.919 -1.653
O -1.058 1.330 -1.708
C 0.777 0.960 0.964
C 1.208 1.286 2.181
C 1.662 0.034 2.889
C 1.716 -0.951 1.716
O 0.909 -0.378 0.664
H -2.609 -0.935 -3.512
H -2.152 0.695 -4.051
H -3.389 0.502 -2.821
H 0.941 -0.271 3.650
H -0.213 -0.878 -0.888
H -1.226 -1.805 -1.959
H 0.311 1.542 0.185
H 1.155 2.269 2.613
H 2.634 0.131 3.366
H 1.319 -1.936 1.940
H 2.733 -1.046 1.333

Changing bonds at start, saddle and product (Å; atoms numbered as listed): C2–H13 1.10, 1.31, 6.25; O4–C5 1.40, 1.95, 3.26; C7–H13 2.78, 1.48, 1.09